Calculated barriers (electronic energies, gas phase; closed-shell steps only; from a machine-learned potential)

product, barrier (kcal/mol)

Start: CCC1(F)C(=O)CC12CSC2
C=C1CSC1.CCC(F)=C=O	50.1 ± 0.8
C=C=O.CCC(F)=C1CSC1	50.4 ± 0.8
C/C=C1/C(=O)CC12CSC2.F	61.4 ± 0.8
C=C.OC1=C(F)C2(CSC2)C1	67.5 ± 0.8
CC/C(F)=C(\O)CC12[CH-][S+]1C2	71.7 ± 0.8
CC/C(F)=C(/O)CC12[CH-][S+]1C2	74.8 ± 0.8
CC[C@]1(F)[C@@H](C=O)C12CSC2	77.7 ± 0.8
CC[C@]1(F)[C@H](C=O)C12CSC2	79.8 ± 0.8


Start: CNC(N)C(N)=C=S
C=[NH+]C(N)/C(N)=C/[S-]	30.5 ± 0.6
CN.N=CC(N)=C=S	57.9 ± 0.6
C/N=C\C(N)=C=S.N	67.2 ± 0.6


Start: NSC1(O)N=CC1=C=S
NS/C(O)=N\C=C=C=S	15.9 ± 0.7
C#N.NSC(O)=C=C=S	39.0 ± 2.1


Start: CCC[C@H](Cl)[C@H](C)S
CCC/C=C(\C)S.Cl	56.3 ± 0.6
CC/C=C\C(C)S.Cl	56.6 ± 0.6
C=CC(Cl)CCC.S	70.6 ± 0.6
C/C=C(/Cl)CCC.S	73.4 ± 0.6
CC=S.CCCCCl	88.7 ± 0.6
CC/C=C/Cl.CCS	114.8 ± 0.6


Start: C[C@H]1[C@@H]2CCN(N)C[C@@]1(C)C2
C=C1CC(CC)CCN(N)C1	95.5 ± 0.8
CC[C@@H]1C[C@](C)(CN=N)[C@H]1C	98.0 ± 0.8


Start: CC(=O)c1cnc[nH]1
CC(=O)C1=NCN=C1	55.0 ± 0.6
CC(=O)C1C=NC=N1	59.6 ± 0.6
C=C=O.c1c[nH]cn1	88.0 ± 0.6
C=C([O-])C1=[NH+]CN=C1	100.1 ± 0.6


Start: C=NN1SSCC(N)=C1OC
C#N.COC1=NSSCC1N	27.4 ± 0.8
C=NN1SSCC([NH2+]C)=C1[O-]	48.5 ± 2.1


Start: c1ncc(C2CC2)[nH]1
C1=NCN=C1C1CC1	49.8 ± 0.6
C1=NC=NC1C1CC1	51.2 ± 0.6
C=CCc1cnc[nH]1	63.8 ± 2.1
[c-]1[nH]c(C2CC2)c[nH+]1	71.3 ± 0.6
C1=NC2CCC=C1N2	83.2 ± 0.6
C=C/C=C1\CN=CN1	84.4 ± 2.1